Lowest calculated barriers found (electronic energies, gas phase; products apart; closed-shell steps only; machine-learned potential, ±2 kJ/mol)

{"reactant": "O=C(O)Cc1cccc(CCCO)c1", "reactions_kj_mol": [{"product": "Cc1cccc(CCCO)c1.O=C=O", "barrier": 313, "reaction_energy": -26, "type": "loss of carbon dioxide"}]}